Computed reactant, transition state and product (gas phase, no zero-point energy; ±0.5 kcal/mol)

COC1CC=C1F → C=C/C(F)=C/OC (ring opening)

Start (Å)
C -0.10 -0.77 1.99
O -0.13 -1.13 0.62
C -0.50 -0.05 -0.18
C 0.62 1.00 -0.53
C 0.42 0.60 -1.98
C -0.48 -0.33 -1.65
F -1.20 -1.20 -2.34
H 0.62 0.03 2.17
H 0.20 -1.65 2.54
H -1.09 -0.45 2.33
H -1.42 0.42 0.18
H 0.39 2.04 -0.28
H 1.58 0.72 -0.11
H 0.82 0.96 -2.92

Saddle point (Å), 28.8 kcal/mol above the start
C -0.65 -1.00 2.07
O -0.19 -1.21 0.74
C -0.31 -0.14 -0.07
C 1.11 1.31 -0.85
C 0.43 0.78 -1.98
C -0.22 -0.30 -1.47
F -0.67 -1.40 -2.11
H -0.10 -0.19 2.54
H -0.49 -1.92 2.61
H -1.72 -0.75 2.06
H -0.86 0.70 0.33
H 1.20 2.38 -0.68
H 1.87 0.71 -0.37
H 0.34 1.22 -2.96

Product (Å), -5.8 kcal/mol from the start
C -1.08 -1.46 1.99
O -0.43 -1.56 0.73
C -0.12 -0.36 0.20
C 1.31 1.95 -1.24
C 0.49 1.04 -1.77
C 0.07 -0.19 -1.11
F -0.16 -1.22 -1.95
H -0.48 -0.89 2.69
H -1.20 -2.48 2.36
H -2.06 -1.00 1.88
H 0.01 0.48 0.87
H 1.53 2.87 -1.76
H 1.77 1.80 -0.27
H 0.08 1.19 -2.76

Bond lengths, start to saddle to product (Å; atoms in order): C3–C4 1.57, 2.17, 3.07